Calculated relative energies of isomers, kcal/mol (gas phase, no zero-point energy; best shapes found; ±0.6 kcal/mol)

[OH+]=C1[BH2-]CC(Cl)=C1Br < [OH+]=C1[BH2-]C(Br)=C(Cl)C1 < BC1(O)CC(Cl)=C1Br
0.0, 8.6, 25.2

---

CP1CC=NNC1 < CP1(C)=NN=CC1 < CP(C)CC=[N+]=[N-] < CP(C)/C=C\N=N < C=C/N=N\P(C)C
0.0, 6.8, 12.4, 16.4, 20.4

---

C/C=C(\C)C(C)(Cl)Cl < C=CC(C)C(C)(Cl)Cl < C=C(CC)C(C)(Cl)Cl < C/C=C(/C)C(C)(Cl)Cl < CC(Cl)(Cl)C1(C)CC1
0.0, 1.0, 1.8, 3.8, 6.1

---

O/N=C1/COP(F)O1 < O=C1COP(F)N1O < N#P(F)OCC(=O)O < OC1=COP(F)N1O < [O-]C1=COP(F)[NH+]1O
0.0, 0.4, 17.1, 27.4, 44.4

---

CN1N=CC[Si]1(C)C < C[Si]1(C)CC=NNC1 < C[Si](C)(C)CC=[N+]=[N-] < C=C/N=N\[Si](C)(C)C < C[Si](C)(C)CC1N=N1
0.0, 14.8, 23.5, 29.8, 29.9

---

C/C=C/C(C=C=N)NC < C/C=C/C(=C\[C]N)NC < C/C=C/C(C#CN)NC < C/C=C/C(C#C[NH-])[NH2+]C
0.0, 10.1, 12.8, 46.5